Computed activation energies (electronic energies, gas phase; relative to separate molecules; ±0.04 eV)

{
 "reactant": "CC1CBC(S)=NO1",
 "reactions_ev": [
  {
   "product": "CC1C[BH-]2C(S)=N[O+]21",
   "barrier": 0.33,
   "type": "ring closure (ring of 4)"
  },
  {
   "product": "CC1CBC(=S)NO1",
   "barrier": 1.36,
   "type": "[1,3] hydrogen shift"
  }
 ]
}

{
 "reactant": "C/C(C=O)=N\\O.CC1=C(CBr)ON1",
 "reactions_ev": [
  {
   "product": "CC1=NO[C@]1(CBr)[C@](C)(C=O)NO",
   "barrier": 0.96,
   "type": "addition"
  },
  {
   "product": "C/C(=N\\O)[C@H](O)[C@]1(C)NO/C1=C/Br",
   "barrier": 1.33,
   "type": "addition"
  }
 ]
}

{
 "reactant": "C/C(O)=C/C=N.CNN1C=CS1",
 "reactions_ev": [
  {
   "product": "CC(=O)/C=C/N.CNN1C=CS1",
   "barrier": 1.41
  },
  {
   "product": "C=C(O)[C@H](C=N)[C@H]1CSN1NC",
   "barrier": 2.32,
   "type": "addition"
  }
 ]
}

{
 "reactant": "C#CSSSC.NOC1=CCS1",
 "reactions_ev": [
  {
   "product": "C=C(SSSC)C1(ON)C=CS1",
   "barrier": 1.61,
   "type": "addition"
  },
  {
   "product": "CSSS/C=C/C1(ON)C=CS1",
   "barrier": 1.77,
   "type": "addition"
  }
 ]
}